Lowest calculated barriers found (electronic energies, gas phase; reactants and products apart; closed-shell steps only; machine-learned potential, ±0.6 kcal/mol)

From C/N=C/C1CO1.C=CO
- CN[C@H](CC=O)[C@H]1CO1: reaction energy -25 kcal/mol, barrier 16 kcal/mol
- C=N[C@H]([C@@H](C)O)[C@H]1CO1: reaction energy -23 kcal/mol, barrier 37 kcal/mol
- C=N[C@H](CCO)[C@@H]1CO1: reaction energy -19 kcal/mol, barrier 38 kcal/mol
- C=N[C@H](CCO)[C@H]1CO1: reaction energy -18 kcal/mol, barrier 39 kcal/mol
- CN(CC=O)CC1CO1: reaction energy -17 kcal/mol, barrier 45 kcal/mol
From COC(F)(C=O)CN(C)C
- COC(F)(C=[N+](C)C)C[O-]: reaction energy 46 kcal/mol, barrier 58 kcal/mol
- C=O.CN(C)C/C(F)=C\O: reaction energy 21 kcal/mol, barrier 66 kcal/mol
- COC(=C=O)CN(C)C.F: reaction energy 26 kcal/mol, barrier 67 kcal/mol
- CO[C@]1(F)CN(C)C[C@@H]1O: reaction energy -14 kcal/mol, barrier 79 kcal/mol
- CF.CN(C)CC(=O)C=O: reaction energy 13 kcal/mol, barrier 81 kcal/mol
- C=O.CN(C)CC1(F)CO1: reaction energy 33 kcal/mol, barrier 84 kcal/mol
- CO/C(F)=C\N(C)C.[CH]O: reaction energy 90 kcal/mol, barrier 92 kcal/mol
From CC(=O)/C=N/CC#N
- C=C=N.CC(=O)C#N: reaction energy 30 kcal/mol, barrier 59 kcal/mol
- CC(O)=C=NCC#N: reaction energy 26 kcal/mol, barrier 68 kcal/mol
- CC(=O)C1=NC[C]N1: reaction energy 23 kcal/mol, barrier 70 kcal/mol
- C=C(O)/C=N/CC#N: reaction energy 12 kcal/mol, barrier 73 kcal/mol
- C=[N+](C#N)/C=C(\C)[O-]: reaction energy 47 kcal/mol, barrier 79 kcal/mol
- C/C(O)=C\N=C\C#N: reaction energy 6 kcal/mol, barrier 84 kcal/mol
- C=C=O.C=NCC#N: reaction energy 30 kcal/mol, barrier 90 kcal/mol
From C=NCCC(C)=O.F
- CC(=O)CCNCF: reaction energy -14 kcal/mol, barrier 28 kcal/mol
- C=NCCC(C)(O)F: reaction energy -13 kcal/mol, barrier 33 kcal/mol
From C=NPC(=C=CC=O)OC
- C=N/P=C(/C=C\C=O)OC: reaction energy -10 kcal/mol, barrier 34 kcal/mol
- C#N.COC(=P)/C=C\C=O: reaction energy -7 kcal/mol, barrier 39 kcal/mol
- C=NPC#CCC=O.C=O: reaction energy 12 kcal/mol, barrier 54 kcal/mol
From CC1=CNCC=C1
- CC1=CCCN=C1: reaction energy -3 kcal/mol, barrier 46 kcal/mol
- C=C/C=C(/C)C=N: reaction energy 9 kcal/mol, barrier 48 kcal/mol
- CC1C=C[CH-][NH+]=C1: reaction energy 20 kcal/mol, barrier 49 kcal/mol
- CC1=CC=CNC1: reaction energy -2 kcal/mol, barrier 52 kcal/mol
- CC1=CCC=[NH+][CH-]1: reaction energy 21 kcal/mol, barrier 66 kcal/mol
- CC1=CC2CN2C1: reaction energy 17 kcal/mol, barrier 66 kcal/mol
- C[C@]12C=NC[C@H]1C2: reaction energy 6 kcal/mol, barrier 82 kcal/mol